Calculated relative energies of isomers, kJ/mol (gas phase, electronic energies; best shapes found; ±2 kJ/mol)

CO/C(F)=C1\CC1C  0
CC=C=C(F)COC  17
CO[C@H]1/C(=C/F)[C@@H]1C  35
COCC(C)C#CF  79